Easiest reactions found, calculated (gas phase, electronic energies; products apart; closed-shell steps only; from a machine-learned potential)

C=C([O-])C(C)C
  C[C@H]1C[C@@]1(C)[O-]   activation energy 50.1 ± 0.2 kcal/mol, energy change +26.5 ± 0.2 kcal/mol
  [CH2-]C(C)C(C)=O   activation energy 50.1 ± 0.2 kcal/mol, energy change +35.5 ± 0.3 kcal/mol  ([1,4] hydrogen shift)
  C=C(O)[C-](C)C   activation energy 50.9 ± 0.2 kcal/mol, energy change +32.3 ± 0.2 kcal/mol  ([1,3] hydrogen shift)
  [CH-]=C(O)C(C)C   activation energy 61.5 ± 0.2 kcal/mol, energy change +41.5 ± 0.2 kcal/mol  ([1,3] hydrogen shift)
  CC(C)=C(C)[O-]   activation energy 64.7 ± 0.3 kcal/mol, energy change +4.0 ± 0.2 kcal/mol  ([1,3] hydrogen shift)
  [CH2-][C@]1(O)C[C@H]1C   activation energy 68.6 ± 0.2 kcal/mol, energy change +55.5 ± 0.3 kcal/mol
  CC(C)/C=C\[O-]   activation energy 109.5 ± 0.3 kcal/mol, energy change +3.7 ± 0.3 kcal/mol
CC(SCN)C1=COCCN1
  C=C.CC(SCN)C(=N)C=O   activation energy 58.0 ± 0.8 kcal/mol, energy change +21.8 ± 0.8 kcal/mol  (retro-[4+2] cycloaddition)
  C=COCC(=N)C(C)SCN   activation energy 86.4 ± 0.8 kcal/mol, energy change +13.0 ± 0.8 kcal/mol
  C=N/C(=C\OC)C(C)SCN   activation energy 110.6 ± 0.8 kcal/mol, energy change +22.4 ± 0.8 kcal/mol